Lowest calculated barriers found (gas phase, electronic energies; products apart; ±0.03 eV)

From NCC(CCCO)N=O
* C=N.OCCC/C=N/O, barrier 1.39 eV; ΔE = 0.27 eV
* NC/C(CCCO)=N\O, barrier 2.76 eV; ΔE = -0.79 eV  ([1,3] hydrogen shift)
* C=CCC(CN)N=O.O, barrier 3.13 eV; ΔE = 0.47 eV  (loss of water)
* C=O.CCC(CN)N=O, barrier 4.06 eV; ΔE = 0.72 eV  (loss of formaldehyde)